[1,3] hydrogen shift, calculated barrier and reaction energy (electronic energies, gas phase; closed-shell steps only; from a machine-learned potential)

(barrier, reaction energy; kcal/mol)
NS(=O)(=O)C[SiH3] → N=S(=O)(O)C[SiH3]: 47.1 ± 0.4, 23.8 ± 0.4
C=C1CNNC1=O → C=C1CNN=C1O: 52.2 ± 0.5, 4.7 ± 0.5
CS/C(C)=C/S[SiH2]O → CS/C(C)=C/[SH+][SiH2][O-]: 52.9 ± 0.6, 45.4 ± 0.6
COCO/C(N)=C(/O)Cl → COC[OH+]/C([NH-])=C(/O)Cl: 61.3 ± 0.6, 57.7 ± 0.6
NS(=O)(=O)CC(F)F → NS(=O)(O)=CC(F)F: 63.2 ± 0.6, 44.1 ± 0.6
NS(=O)(=O)Cc1cccs1 → NS(=O)(O)=Cc1cccs1: 66.1 ± 0.7, 45.7 ± 0.7
NS(=O)(=O)Cc1ccncc1 → NS(=O)(O)=Cc1ccncc1: 66.8 ± 0.8, 43.5 ± 0.8
C/C=N/CSP(C)SC → C=CNCSP(C)SC: 68.4 ± 0.6, 4.7 ± 0.6
O=NC1NN1 → ON=C1NN1: 69.7 ± 0.3, -4.4 ± 0.3
N=C/C=C(\N)N=O → NC=C=C(N)N=O: 74.7 ± 0.5, 26.2 ± 0.5